Calculated barriers (gas phase, electronic energies; closed-shell steps only; ±0.8 kcal/mol)

O=C(S[CH3:3])[C:1](=O)[Br:2] → O=C1S[CH2:3][C:1]1=O.[BrH:2] (loss of hydrogen bromide): broken C1–Br2, C3–H4; formed C1–C3, Br2–H4; activation energy 60.7 kcal/mol

O=C(Br)C(=[O:1])[S:2][CH3:3] → O=C(Br)C([O:1][CH3:3])=[S:2] ([1,3] shift of a group): broken S2–C3; formed O1–C3; activation energy 63.7 kcal/mol

O=[C:2](C(Br)=[O:1])[S:3][CH3:4] → O=[C:2]=C(Br)[OH:1].[S:3]=[CH2:4] (fragmentation): broken C2–S3, C4–H5; formed O1–H5; activation energy 69.4 kcal/mol

Nc1cc([O:3][CH:2]=[NH:1])[c:4](C=O)o1 → NC1=CC(=[O:3])[CH:4](C=O)O1.[N:1]#[CH:2] (loss of hydrogen cyanide): broken N1–H5, C2–O3; formed C4–H5; activation energy 34.4 kcal/mol

N=[CH:1][O:2]c1cc(N)oc1[CH:3]=O → N=[CH2:1].NC1=CC(=[O:2])C(=[C:3]=O)O1 (fragmentation): broken C1–O2, C3–H4; formed C1–H4; activation energy 55.5 kcal/mol

Nc1cc([O:3][CH:2]=[NH:1])c(C=O)o1 → Nc1cc([OH:3])c(C=O)o1.[N:1]#[CH:2] (loss of hydrogen cyanide): broken N1–H4, C2–O3; formed O3–H4; activation energy 61.3 kcal/mol

N=COc1c(C=O)oc([NH2:2])[cH:1]1 → N=COC1=C(C=O)OC(=[NH:2])[CH2:1]1 ([1,3] hydrogen shift): broken N2–H3; formed C1–H3; activation energy 82.1 kcal/mol

Nc1cc(OC=[NH:1])[c:2]([CH:3]=O)o1 → Nc1cc(O/C=[N:1]/[CH:3]=O)[cH:2]o1 (rearrangement): broken N1–H4, C2–C3; formed N1–C3, C2–H4; activation energy 85.2 kcal/mol